Loss of nitrogen, calculated (gas phase, no zero-point energy; products apart; ±0.6 kcal/mol)

(reaction energy, barrier; kcal/mol)
CC(=O)CC(=O)C=[N+]=[N-] → CC(=O)CC=C=O.N#N: -35, 33
C#CCC(=O)C=[N+]=[N-] → C#CCC=C=O.N#N: -33, 38
[N-]=[N+]=CC(=O)CCO → N#N.O=C=CCCO: -32, 36
CP(C)CC(=O)C=[N+]=[N-] → CP(C)CC=C=O.N#N: -32, 37
Cc1ccc(CC(=O)C=[N+]=[N-])cc1 → Cc1ccc(CC=C=O)cc1.N#N: -33, 34
[N-]=[N+]=CC(=O)CC(N)=O → N#N.[NH2+]=C1CC([O-])=CO1: 8, 35